Isomers, calculated energies in kcal/mol (gas phase, electronic energies; best shapes found; machine-learned potential, ±0.3 kcal/mol)

| isomer | energy |
|---|---|
| CC1=CC=CC(C)O1 | 0.0 |
| CC1(C)C=CC=CO1 | 1.6 |
| C/C=C\C=C/C(C)=O | 3.4 |
| C=C/C=C\CC(C)=O | 5.7 |
| C[C@@]12C=CC[C@]1(C)O2 | 9.8 |
| C[C@@H]1C=C[C@H]2C[C@H]2O1 | 19.8 |

---

| isomer | energy |
|---|---|
| CNC(OC)/C(C)=N\O | 0.0 |
| CON(C)C/C(C)=N\O | 31.1 |
| C=C(CN(C)OC)NO | 42.6 |
| CON(C)CC(C)N=O | 46.1 |